Loss of ethane, calculated (gas phase, no zero-point energy; closed-shell steps only; from a machine-learned potential)

barrier in kcal/mol
CC[C@@](C)(N)N([SiH3])[C@@H](S)NC>>CC.CNC(S)N([SiH3])C(C)=N  96.8 ± 0.8
CC/C(O)=C/CO>>CC.O=C=CCO  92.6 ± 0.3
C=C(O)N(C)C(C)(N)CC>>C=C(O)N(C)C(C)=N.CC  96.9 ± 0.7
CC[C@@H](O)[C@@](C)(CCl)SC>>CC.CSC(C)(C=O)CCl  94.1 ± 0.7
C=C[C@@](O)(CC)[C@H](C)N>>C=CC(=O)C(C)N.CC  90.2 ± 0.6
CC[C@@H](N)C[Si@H](N)O>>CC.N=CC[SiH](N)O  107.5 ± 0.6
CC[C@@]1(C)NC[C@@H](N)[C@H]1N>>CC.CC1=NC[C@@H](N)[C@H]1N  99.2 ± 0.7
CCC(N)C=C=CN>>CC.N=CC=C=CN  106.1 ± 0.6
C=NC(N)(CC)CC(C)=O>>C=NC(=N)CC(C)=O.CC  101.3 ± 0.7
CC1CN(C)C=C1N>>CC.NC1=CCN=C1  105.9 ± 2.1
CCC(C)(S)CC(=O)ON>>CC.CC(=S)CC(=O)ON  76.6 ± 0.7